Calculated relative energies of isomers, kcal/mol (electronic energies, gas phase; best shapes found; ±0.8 kcal/mol)

| isomer | energy |
|---|---|
| C=CCNCC(C)(C)C(=O)F | 0.0 |
| CC1(C)CNC[C@H]2CO[C@]21F | 7.1 |
| C=NC[C@H]1CO[C@@]1(F)C(C)C | 22.4 |